Calculated start, saddle point and product (gas phase, electronic energies; ±3 kJ/mol)

C=C1CN1C(=O)C(C)C → C#CC/N=C(\O)C(C)C

Start (Å)
C 0.529 -0.519 -2.731
C 0.685 -1.230 -1.629
C 1.365 -2.209 -0.792
N 0.242 -1.371 -0.313
C 0.475 -0.382 0.667
O 1.301 -0.536 1.532
C -0.464 0.798 0.574
C 0.125 2.015 1.268
C -1.808 0.398 1.188
H 1.129 -0.736 -3.600
H -0.199 0.276 -2.786
H 2.341 -1.951 -0.401
H 1.141 -3.261 -0.879
H -0.618 1.008 -0.488
H 0.304 1.799 2.319
H -0.566 2.854 1.196
H 1.073 2.309 0.821
H -1.680 0.174 2.247
H -2.517 1.219 1.097
H -2.224 -0.480 0.697

Saddle point (Å), 214 kJ/mol above the start
C -0.935 -2.705 -1.462
C -0.045 -2.832 -0.563
C 0.582 -2.291 0.642
N 0.748 -0.916 0.226
C -0.301 -0.136 -0.033
O -1.503 -0.506 -0.158
C 0.011 1.336 -0.253
C -0.836 2.163 0.713
C 1.485 1.691 -0.140
H -1.392 -3.394 -2.148
H -1.356 -1.634 -1.246
H 1.550 -2.728 0.862
H -0.105 -2.430 1.481
H -0.334 1.550 -1.270
H -0.519 1.982 1.741
H -0.713 3.226 0.507
H -1.888 1.906 0.626
H 1.620 2.756 -0.328
H 1.858 1.472 0.860
H 2.089 1.129 -0.847

Product (Å), +9 kJ/mol from the start
C -0.819 -3.453 -1.535
C -0.222 -2.937 -0.624
C 0.458 -2.249 0.482
N 0.764 -0.843 0.241
C -0.174 -0.053 -0.095
O -1.472 -0.378 -0.322
C 0.053 1.424 -0.261
C -0.796 2.191 0.755
C 1.520 1.796 -0.146
H -1.331 -3.923 -2.339
H -1.557 -1.334 -0.441
H 1.396 -2.762 0.681
H -0.156 -2.346 1.382
H -0.311 1.674 -1.262
H -0.474 1.953 1.769
H -0.674 3.263 0.605
H -1.851 1.946 0.659
H 1.640 2.865 -0.319
H 1.897 1.559 0.848
H 2.127 1.251 -0.866

Changing bonds at start, saddle and product (Å; atoms numbered as listed): C1–H11 1.08, 1.17, 2.50; C2–N4 1.40, 2.22, 2.47; O6–H11 4.64, 1.57, 0.97


C=CC(C)(CC)CS → C/C=C(\C)CC.C=S

Start (Å)
C -0.906 -1.931 0.856
C -1.012 -0.760 0.228
C 0.110 0.056 -0.356
C 1.485 -0.526 -0.060
C 0.001 1.497 0.183
C 0.186 1.634 1.688
C -0.112 0.159 -1.878
S -0.006 -1.386 -2.821
H 0.049 -2.410 1.013
H -1.783 -2.439 1.231
H -2.001 -0.330 0.095
H 1.600 -1.509 -0.514
H 1.652 -0.619 1.011
H 2.258 0.126 -0.470
H 0.742 2.110 -0.335
H -0.980 1.892 -0.096
H 0.012 2.664 1.998
H -0.510 0.996 2.232
H 1.195 1.365 1.996
H 0.659 0.797 -2.312
H -1.076 0.629 -2.076
H -0.967 -2.037 -2.156

Saddle point (Å), 164 kJ/mol above the start
C -0.896 -2.175 0.142
C -0.961 -0.754 0.289
C 0.106 0.073 -0.081
C 1.517 -0.461 0.033
C -0.050 1.553 0.203
C 0.195 1.892 1.671
C -0.205 -0.008 -1.980
S -0.165 -1.542 -2.710
H 0.009 -2.646 0.510
H -1.792 -2.714 0.432
H -1.937 -0.285 0.368
H 1.634 -1.389 -0.524
H 1.774 -0.646 1.077
H 2.226 0.262 -0.367
H 0.648 2.112 -0.423
H -1.056 1.869 -0.081
H 0.088 2.963 1.841
H -0.518 1.374 2.310
H 1.198 1.604 1.983
H 0.683 0.598 -2.136
H -1.125 0.565 -2.064
H -0.777 -2.268 -1.037

Product (Å), +93 kJ/mol from the start
C -1.081 -2.199 -0.073
C -1.049 -0.717 0.133
C 0.027 0.055 0.332
C 1.439 -0.457 0.369
C -0.130 1.536 0.550
C 0.375 1.999 1.915
C 0.025 -0.085 -2.862
S 0.178 -1.545 -3.523
H -0.109 -2.664 0.071
H -1.780 -2.661 0.623
H -2.015 -0.222 0.114
H 1.540 -1.443 -0.076
H 1.812 -0.507 1.393
H 2.100 0.224 -0.171
H 0.423 2.074 -0.228
H -1.180 1.808 0.437
H 0.220 3.069 2.044
H -0.154 1.479 2.715
H 1.440 1.802 2.033
H 0.867 0.431 -2.415
H -0.924 0.441 -2.843
H -1.426 -2.442 -1.082

Changing bonds at start, saddle and product (Å; atoms numbered as listed): C3–C7 1.54, 1.93, 3.20; S8–H22 1.34, 1.92, 3.06; C1–H22 3.01, 1.19, 1.09


C/N=C1\C(=C\Cl)CC1N → C=NC1=C(CCl)CC1N ([1,5] hydrogen shift)

Start (Å)
C -1.151 -0.522 2.229
N 0.043 0.121 1.709
C 0.133 0.273 0.457
C -0.622 -0.094 -0.775
C -1.881 -0.435 -1.040
Cl -2.415 -0.691 -2.660
C 0.581 0.223 -1.639
C 1.283 0.826 -0.390
N 2.640 0.400 -0.148
H -1.911 0.236 2.425
H -0.915 -1.007 3.173
H -1.567 -1.263 1.542
H -2.654 -0.559 -0.299
H 0.407 0.890 -2.480
H 1.089 -0.675 -1.994
H 1.252 1.916 -0.409
H 2.974 0.798 0.721
H 2.667 -0.606 -0.026

Saddle point (Å), 162 kJ/mol above the start
C -1.112 -0.709 1.958
N 0.110 -0.199 1.665
C 0.161 0.480 0.542
C -0.661 0.246 -0.573
C -1.801 -0.579 -0.539
Cl -2.055 -1.634 -1.926
C 0.478 0.536 -1.535
C 1.320 1.005 -0.300
N 2.629 0.415 -0.173
H -1.954 -0.022 2.016
H -1.129 -1.499 2.700
H -1.519 -1.175 0.688
H -2.753 -0.208 -0.186
H 0.280 1.265 -2.318
H 0.911 -0.363 -1.973
H 1.412 2.089 -0.259
H 3.090 0.764 0.657
H 2.545 -0.587 -0.051

Product (Å), +17 kJ/mol from the start
C -0.794 -0.189 2.588
N 0.238 -0.367 1.865
C 0.210 0.083 0.553
C -0.605 -0.083 -0.509
C -1.878 -0.797 -0.725
Cl -1.688 -2.070 -1.983
C 0.321 0.648 -1.460
C 1.260 0.855 -0.232
N 2.586 0.297 -0.389
H -1.677 0.346 2.231
H -0.795 -0.569 3.602
H -2.218 -1.298 0.179
H -2.661 -0.137 -1.090
H -0.073 1.551 -1.925
H 0.776 0.017 -2.222
H 1.352 1.898 0.073
H 3.080 0.317 0.495
H 2.514 -0.677 -0.657

Changing bonds at start, saddle and product (Å; atoms numbered as listed): C1–H12 1.09, 1.41, 3.01; C5–H12 2.73, 1.39, 1.09